Isomers by computed energy, kJ/mol (electronic energies, gas phase; best shapes found; from a machine-learned potential, ±3 kJ/mol)

CCC(=N)C(N)=O  0
CCC(=O)C(=N)N  31
CC[C@]12N[C@@]1(N)O2  357

C[C@@H](N/C=C/F)[C@H](O)C(N)=O  0
C[C@@H](NC=O)[C@H](O)/C(N)=C/F  2
C[C@H]1N[C@@H]2O[C@](N)([C@H]1O)[C@H]2F  68
C=C[C@H](O)[C@@]1(N)O[C@@H](N)[C@@H]1F  106
C[C@H]1[NH2+][C@@H]2O[C@@](N)([C-]2F)[C@H]1O  329
C[C@H]1N[C@@H]2O[C@]([NH3+])([C-]1O)[C@H]2F  393